Computed reactant, transition state and product (electronic energies, gas phase; ±0.6 kcal/mol)

NOC1COC(=O)C1=O → NOC1=C(O)C(=O)OC1

Start (Å)
N 1.902 1.441 -0.595
O 0.464 1.318 -0.595
C 0.160 -0.034 -0.416
C -1.315 -0.289 -0.699
O -1.695 -1.398 0.146
C -0.874 -1.510 1.217
O -1.040 -2.273 2.115
C 0.269 -0.504 1.019
O 1.025 -0.129 1.871
H 2.133 1.693 0.362
H 2.045 2.272 -1.158
H 0.798 -0.664 -1.042
H -1.523 -0.576 -1.722
H -1.906 0.586 -0.428

Saddle point (Å), 49 kcal/mol above the start
N 0.564 -0.178 -2.138
O 1.113 -0.740 -0.951
C 0.324 0.034 -0.037
C 0.842 0.362 1.327
O -0.354 0.622 2.092
C -1.481 0.248 1.422
O -2.573 0.342 1.886
C -1.047 -0.328 0.074
O -1.755 -0.920 -0.731
H 1.276 -0.149 -2.863
H -0.255 -0.736 -2.389
H 0.197 0.741 -1.389
H 1.459 1.256 1.381
H 1.377 -0.472 1.785

Product (Å), -6 kcal/mol from the start
N 0.617 -0.120 -2.218
O 1.262 0.141 -0.956
C 0.359 0.084 0.055
C 0.866 0.338 1.434
O -0.284 0.213 2.264
C -1.384 -0.077 1.497
O -2.474 -0.225 1.962
C -0.956 -0.156 0.088
O -1.858 -0.427 -0.872
H 1.145 -0.900 -2.594
H -1.361 -0.421 -1.702
H 0.866 0.690 -2.776
H 1.280 1.339 1.545
H 1.611 -0.395 1.744

Changing bonds at start, saddle and product (Å; atoms numbered as listed): N1–H10 1.02, 1.02, 1.01; C3–H12 1.09, 1.53, 2.94; N1–H12 2.42, 1.24, 1.01; O9–H10 2.61, 3.79, 3.49


CC(CCS)OC1(C)C=C1 → CC(=O)CCS.CC1=CC1

Start (Å)
C 1.123 -1.843 0.982
C 0.639 -0.424 0.764
C 1.521 0.365 -0.205
C 1.513 -0.208 -1.613
S 2.450 0.920 -2.688
O -0.692 -0.528 0.284
C -1.586 0.543 0.534
C -2.909 0.135 -0.053
C -1.461 1.392 1.746
C -1.140 1.958 0.612
H 1.022 -2.426 0.069
H 2.170 -1.849 1.286
H 0.529 -2.325 1.756
H 0.641 0.102 1.724
H 1.177 1.400 -0.239
H 2.541 0.382 0.187
H 1.979 -1.190 -1.637
H 0.490 -0.290 -1.972
H 2.292 0.236 -3.825
H -3.658 0.902 0.126
H -3.243 -0.800 0.393
H -2.812 -0.021 -1.127
H -1.563 1.486 2.813
H -0.796 2.838 0.098

Saddle point (Å), 39 kcal/mol above the start
C 0.712 -1.628 0.991
C 0.426 -0.355 0.221
C 1.594 0.345 -0.452
C 1.876 -0.269 -1.817
S 3.204 0.685 -2.614
O -0.702 -0.295 -0.427
C -1.826 0.722 0.622
C -3.099 -0.024 0.474
C -0.863 1.163 1.642
C -1.388 2.008 0.673
H 0.937 -2.439 0.296
H 1.559 -1.508 1.667
H -0.168 -1.914 1.565
H 0.217 0.507 1.247
H 1.321 1.396 -0.588
H 2.487 0.301 0.175
H 2.189 -1.306 -1.714
H 0.975 -0.225 -2.423
H 3.216 0.015 -3.772
H -3.881 0.450 1.066
H -2.978 -1.057 0.789
H -3.401 -0.017 -0.571
H -0.800 1.207 2.719
H -1.384 2.991 0.242

Product (Å), -3 kcal/mol from the start
C 0.495 -2.129 1.249
C 0.356 -1.608 -0.157
C 1.418 -0.635 -0.618
C 1.116 -0.056 -1.985
S 2.354 1.227 -2.337
O -0.563 -1.938 -0.874
C -1.363 1.295 0.720
C -2.589 0.509 0.485
C -0.379 1.725 1.775
C -0.411 2.069 0.307
H 1.509 -2.479 1.433
H 0.299 -1.315 1.949
H -0.218 -2.930 1.420
H 0.362 1.017 2.145
H 1.500 0.155 0.133
H 2.381 -1.154 -0.620
H 1.160 -0.830 -2.745
H 0.119 0.378 -1.990
H 1.980 1.466 -3.598
H -3.380 0.840 1.159
H -2.409 -0.548 0.680
H -2.929 0.612 -0.543
H -0.668 2.474 2.507
H 0.084 2.608 -0.480

Bond lengths, start to saddle to product (Å; atoms in order): C2–H14 1.09, 1.36, 3.49; O6–C7 1.42, 1.84, 3.69; C9–H14 2.47, 1.32, 1.09


C[C@]1(C#N)CS[C@H](O)C1 → CC(C#N)(CS)CC=O

Start (Å)
C -0.457 1.410 0.737
C 0.581 0.473 0.113
C 1.922 0.896 0.540
N 2.980 1.224 0.873
C 0.508 0.502 -1.424
S -0.748 -0.721 -1.913
C -0.829 -1.526 -0.275
O -2.003 -1.223 0.448
C 0.365 -1.002 0.500
H -0.220 2.444 0.490
H -1.446 1.163 0.364
H -0.461 1.305 1.820
H 1.462 0.222 -1.864
H 0.222 1.485 -1.789
H -0.758 -2.601 -0.440
H -2.762 -1.456 -0.091
H 1.248 -1.574 0.218
H 0.197 -1.118 1.569

Saddle point (Å), 49 kcal/mol above the start
C -0.549 1.285 0.894
C 0.488 0.432 0.154
C 1.824 0.930 0.515
N 2.876 1.326 0.787
C 0.340 0.544 -1.380
S -0.830 -0.686 -1.998
C -0.801 -1.742 -0.075
O -1.994 -1.336 0.237
C 0.419 -1.065 0.511
H -0.400 2.336 0.651
H -1.556 0.984 0.627
H -0.434 1.162 1.970
H 1.287 0.339 -1.875
H 0.011 1.541 -1.668
H -0.656 -2.796 -0.327
H -1.918 -0.590 -0.889
H 1.316 -1.568 0.147
H 0.372 -1.188 1.595

Product (Å), 13 kcal/mol from the start
C -0.755 1.118 0.745
C 0.437 0.373 0.140
C 1.672 1.034 0.603
N 2.646 1.552 0.950
C 0.458 0.494 -1.395
S -0.849 -0.404 -2.261
C -0.760 -1.900 0.474
O -1.730 -1.689 1.161
C 0.522 -1.100 0.604
H -0.727 2.164 0.443
H -1.689 0.670 0.418
H -0.727 1.066 1.831
H 1.384 0.068 -1.781
H 0.437 1.544 -1.681
H -0.753 -2.730 -0.247
H -1.876 0.345 -1.850
H 1.326 -1.598 0.059
H 0.779 -1.103 1.665

Bond lengths, start to saddle to product (Å; atoms in order): S6–C7 1.83, 2.19, 3.12; O8–H16 0.96, 1.35, 3.64; S6–H16 2.81, 1.56, 1.34